Reactions found by calculation (gas phase, electronic energies; products apart; machine-learned potential)

CCC=[C:2]=C(CC)C(C)=[CH2:1] → CC/C=[C:2]1\C(CC)=C(C)[CH2:1]1 (ring closure (ring of 4)): formed C1-C2; barrier 37.7 ± 0.4 kcal/mol, reaction energy -5.2 ± 0.4 kcal/mol

CCC(C(C)=[CH2:1])=[C:2]=C[CH2:3]C → CCC(=C(C)[CH3:1])[C:2]1=C[CH:3]1C (rearrangement): broken C3-H4; formed C1-H4, C2-C3; barrier 66.1 ± 0.4 kcal/mol, reaction energy 17.7 ± 0.4 kcal/mol

C=C(C)C(=C=[CH:1][CH2:2][CH3:3])CC → C=C(C)C(=C=[CH2:1])CC.[CH2:2]=[CH2:3] (loss of ethylene): broken C1-C2, C3-H4; formed C1-H4; barrier 109.3 ± 0.5 kcal/mol, reaction energy 27.6 ± 0.4 kcal/mol


CN(N)C([OH:1])=[S:2] → CN(N)C(=[O:1])[SH:2] ([1,3] hydrogen shift): broken O1-H3; formed S2-H3; barrier 27.9 ± 0.4 kcal/mol, reaction energy -0.3 ± 0.4 kcal/mol

C[N:1](N)C(=S)[OH:2] → C[NH+:1](N)C([S-])=[O:2] ([1,3] hydrogen shift): broken O2-H3; formed N1-H3; barrier 39.0 ± 0.4 kcal/mol, reaction energy 11.0 ± 0.4 kcal/mol

O[C:4]([N:2]([CH3:1])[NH2:3])=[S:5] → O[C:4]([CH3:1])([N:2]=[NH:3])[SH:5] (rearrangement): broken C1-N2, N3-H6; formed C1-C4, S5-H6; barrier 57.5 ± 0.4 kcal/mol, reaction energy 15.5 ± 0.4 kcal/mol

N[N:2](C(O)=[S:3])[CH3:1] → N/[N:2]=C(\O)[S:3][CH3:1] ([1,3] shift of a group): broken C1-N2; formed C1-S3; barrier 73.0 ± 0.4 kcal/mol, reaction energy 6.2 ± 0.4 kcal/mol

OC(=S)[N:2]([CH3:1])[NH2:3] → OC(=S)[N:2]=[CH2:1].[NH3:3] (loss of ammonia): broken C1-H4, N2-N3; formed N3-H4; barrier 79.0 ± 0.4 kcal/mol, reaction energy 4.3 ± 0.4 kcal/mol

C[N:1](C(O)=[S:3])[NH2:2] → C/[N:1]=C(\O)[S:3][NH2:2] ([1,3] shift of a group): broken N1-N2; formed N2-S3; barrier 83.1 ± 2.1 kcal/mol, reaction energy 0.2 ± 0.4 kcal/mol